Easiest reactions found, calculated (gas phase, no zero-point energy; products apart; closed-shell steps only; machine-learned potential)

product, barrier, reaction energy (kcal/mol)

**COCCC(Cl)B(O)O**
COC/C=C\B(O)O.Cl	62.5 ± 0.6	17.4 ± 0.6
COCC(Cl)CB(O)O	66.6 ± 0.7	-0.1 ± 0.6
C=CC(Cl)B(O)O.CO	71.3 ± 0.6	20.0 ± 0.6
COCCCCl.O=BO	74.9 ± 0.6	26.9 ± 0.6
COC/C=C/Cl.OBO	76.8 ± 0.6	37.5 ± 0.6
COC/C=C\Cl.OBO	77.4 ± 0.6	37.6 ± 0.6

**C=C=C(CC)C(C)[SiH3]**
C=C[C@]1(CC)[SiH2][C@@H]1C	48.1 ± 2.1	0.3 ± 0.6
C=C([SiH3])/C(=C\C)CC	53.1 ± 0.6	-12.3 ± 0.6
C=C[SiH3].CC#CCC	56.2 ± 0.6	23.0 ± 0.6
C=C.CC#CC(C)[SiH3]	56.8 ± 0.6	24.5 ± 0.6
C=CC1(C(C)[SiH3])CC1	58.5 ± 2.1	-1.9 ± 0.6
C#C/C(=C/C)CC.[SiH4]	65.4 ± 0.6	28.6 ± 0.6
C#C/C(=C\C)CC.[SiH4]	67.8 ± 0.6	26.9 ± 0.6

**CN(C)C12N=S1O2**
CN(C)C(=O)N=S	19.6 ± 2.1	-9.8 ± 2.1

**ON1CN2C=CC1C2**
C1=CCN=C1.C=NO	28.6 ± 0.6	-3.8 ± 0.6
C1=CN2CN=C1C2.O	84.2 ± 0.6	43.9 ± 0.6
C=[N+]1C=CC(N[O-])C1	89.7 ± 2.1	31.8 ± 2.1
CN1C=CC(N=O)C1	92.5 ± 0.6	-1.1 ± 0.6

**N#CC(=O)C(Cl)=C=O**
N#CC1=C(Cl)C(=O)O1	16.1 ± 0.6	11.4 ± 0.6
N#CC(=C=O)C(=O)Cl	61.2 ± 0.6	-17.9 ± 0.6
N#CC(Cl)=C=O.[C-]#[O+]	83.9 ± 0.6	4.4 ± 0.6

**C[C@]1(O)CC[C@@H](CF)[C@H]1C=O**
CC(=O)CCC(/C=C\O)CF	35.0 ± 0.8	8.8 ± 0.8
CC(=O)CCC(/C=C/O)CF	40.3 ± 0.8	13.7 ± 0.8
C=C1CC[C@@H](CF)[C@H]1C=O.O	72.3 ± 0.8	18.8 ± 0.8
C[C@]1(O)CC[C@@H](CF)/C1=C/O	72.4 ± 0.8	7.4 ± 0.8
CC1=CC[C@@H](CF)[C@H]1C=O.O	72.4 ± 0.8	15.5 ± 0.8
CC[C@@H](CF)[C@@H](C=O)C(C)=O	88.8 ± 0.8	9.1 ± 0.8
CCC(CF)/C(C=O)=C(/C)O	104.7 ± 0.8	12.3 ± 0.8